Computed activation energies (gas phase, electronic energies; relative to separate molecules; closed-shell steps only; ±2 kJ/mol)

{"reactant": "CC/C=C(/N)CF", "reactions_kj_mol": [{"product": "CCCC(=N)CF", "barrier": 271, "type": "[1,3] hydrogen shift"}, {"product": "C=C(N)/C=C/C.F", "barrier": 274, "type": "loss of hydrogen fluoride"}, {"product": "C=C(N)/C=C\\C.F", "barrier": 287, "type": "loss of hydrogen fluoride"}, {"product": "CC/[C-]=C(/[NH3+])CF", "barrier": 300, "type": "[1,3] hydrogen shift"}]}
{"reactant": "C1=CCC1.CCC1=NC1C", "reactions_kj_mol": [{"product": "CC[C@]1([C@H]2C=CC2)N[C@@H]1C", "barrier": 101, "type": "addition"}]}
{"reactant": "C=C1CC=C2NCN2O1", "reactions_kj_mol": [{"product": "O=C1CC(C2=NCN2)C1", "barrier": 60, "type": "[3,3] sigmatropic shift"}]}
{"reactant": "CC(=O)OCOP(=O)(O)O", "reactions_kj_mol": [{"product": "CC(=O)OC[OH+]P(=O)([O-])O", "barrier": 196, "type": "[1,3] hydrogen shift"}, {"product": "C=C=O.O=P(O)(O)OCO", "barrier": 329, "type": "loss of ketene"}]}
{"reactant": "COP(=O)(O)O.[SiH4]", "reactions_kj_mol": [{"product": "CO[PH](O)(O)O[SiH3]", "barrier": 101, "type": "addition"}, {"product": "COP(=O)(O)O[SiH3].[H][H]", "barrier": 168}]}
{"reactant": "OC1CCC(F)=NC1", "reactions_kj_mol": [{"product": "FC1=NC=CCC1.O", "barrier": 292, "type": "loss of water"}, {"product": "C=NC(F)CCC=O", "barrier": 316}, {"product": "C=C(O)CCC(=N)F", "barrier": 359}, {"product": "F.OC1CC=C=NC1", "barrier": 360, "type": "loss of hydrogen fluoride"}, {"product": "CC/C(F)=N\\CC=O", "barrier": 386}, {"product": "C/N=C(/F)CCC=O", "barrier": 390}]}
{"reactant": "C#C/C(=N\\C)C(=C)CC", "reactions_kj_mol": [{"product": "C=C=C(N=C)C(=C)CC", "barrier": 174, "type": "[1,5] hydrogen shift"}]}
{"reactant": "CC/N=C1\\CC(F)O1", "reactions_kj_mol": [{"product": "C=CF.CCN=C=O", "barrier": 215, "type": "retro-[2+2] cycloaddition"}, {"product": "C=C.N=C1CC(F)O1", "barrier": 324, "type": "loss of ethylene"}, {"product": "CCN=C=CC(O)F", "barrier": 372}]}
{"reactant": "C=C/N=C(/C)C(=O)CO", "reactions_kj_mol": [{"product": "CC1(C(=O)CO)CC=N1", "barrier": 130, "type": "ring closure (ring of 4)"}, {"product": "C[C@]12N=CC[C@@]1(CO)O2", "barrier": 154}, {"product": "CC1(CO)N=CCC1=O", "barrier": 160}, {"product": "CC1=NC(C)O/C1=C\\O", "barrier": 192}, {"product": "C=C(/N=C\\C)C(=O)CO", "barrier": 244, "type": "[1,5] hydrogen shift"}]}
{"reactant": "C=C(C)SS.S=CCOCS", "reactions_kj_mol": [{"product": "CC(=S)CSC(S)COCS", "barrier": 142}, {"product": "CC(CSCOCC=S)SS", "barrier": 226, "type": "addition"}]}
{"reactant": "O=P(O)(O)OCCc1ccccc1", "reactions_kj_mol": [{"product": "O=P([O-])(O)[OH+]CCc1ccccc1", "barrier": 177, "type": "[1,3] hydrogen shift"}]}
{"reactant": "C#C[C@H]1[C@@H](C)[C@H]1Cl", "reactions_kj_mol": [{"product": "C=C=CC(Cl)C=C", "barrier": 167}]}